Easiest reactions found, calculated (gas phase, no zero-point energy; reactants and products apart; closed-shell steps only; machine-learned potential)

reaction, barrier, reaction energy (kcal/mol)
C=C[C@@]1(Cl)S[C@@H](N)C[C@H]1CC>>C=C[C@](S)(Cl)[C@H](CC)CC=N  47.1 ± 0.8  18.1 ± 0.8
C=C[C@@]1(Cl)S[C@@H](N)C[C@H]1CC>>CC[C@@H]1C[C@@H]2NCC[C@@]1(Cl)S2  67.0 ± 0.8  -6.8 ± 0.8
CO/C=N\N=C=S>>CO/C=N\SC#N  43.5 ± 2.1  -12.7 ± 0.5
CO/C=N\N=C=S>>Cn1ncoc1=S  57.5 ± 0.6  -32.3 ± 0.5
CO/C=N\N=C=S>>COC1N=NC1=S  62.5 ± 0.5  27.0 ± 0.5
C[C@@H]1[C@H](N=S)OP1O>>C=CP(O)O/C=N/S  28.8 ± 2.1  -14.4 ± 2.1
C[C@@H]1[C@H](N=S)OP1O>>C/C=C\N=S.O=PO  36.1 ± 2.1  -4.9 ± 2.1
C[C@@H]1[C@H](N=S)OP1O>>C[C@@H](P=O)[C@@H](O)N=S  39.4 ± 2.1  15.2 ± 2.1
C[C@@H]1[C@H](N=S)OP1O>>CC1/C(=N\S)OP1O  47.1 ± 2.1  -24.1 ± 2.1
C[C@@H]1[C@H](N=S)OP1O>>CCC(N=S)OP=O  61.0 ± 2.1  -14.4 ± 2.1
CC(C)C(NNS)C(C)(Br)Br>>CC(C)C([NH2+]N[S-])C(C)(Br)Br  34.0 ± 0.8  24.9 ± 0.8
CC(C)C(NNS)C(C)(Br)Br>>CC(C)C(N=N)C(C)(Br)Br.S  39.2 ± 0.8  6.0 ± 0.8
CC(C)C(NNS)C(C)(Br)Br>>Br.C=C(Br)C(NNS)C(C)C  51.2 ± 0.8  19.9 ± 0.8
CC(C)C(NNS)C(C)(Br)Br>>Br.C/C(Br)=C(/NNS)C(C)C  53.2 ± 0.8  15.0 ± 0.8
CC(C)C(NNS)C(C)(Br)Br>>CC(Br)Br.CC(C)/C=N\NS  71.6 ± 0.8  14.8 ± 0.8
CC(C)C(NNS)C(C)(Br)Br>>CC(Br)Br.CC(C)=CNNS  73.0 ± 0.8  20.4 ± 0.8
C/C(N)=C(/C=N)CS>>CC(=N)/C(=C\N)CS  7.8 ± 0.6  -0.5 ± 0.6
C/C(N)=C(/C=N)CS>>C/C(N)=C1\CSC1N  38.5 ± 0.6  6.0 ± 0.6
NCC(S)CCC=S>>NC[C@@H]1CC[C@@H](S)S1  23.3 ± 0.6  -17.3 ± 0.6
NCC(S)CCC=S>>NC[C@@H]1CC[C@H](S)S1  45.1 ± 0.6  -17.6 ± 0.6
NCC(S)CCC=S>>NCC(S)C/C=C/S  59.4 ± 0.6  1.0 ± 0.6
NCC(S)CCC=S>>NC/C=C/CC=S.S  68.4 ± 0.6  21.6 ± 0.6
CC(O)/C=N/O.O=[C-]/C(Br)=C1/C2O[S+]12>>C[C@@H](O)/C=[N+](/[O-])S[C@@]1(C=O)C(=O)[C@@H]1Br  9.2 ± 1.0  -9.6 ± 1.0
N#C[C@@H]1C[C@@H]1N1OO1.NCC(Br)CF>>N=C(NC[C@H](Br)CF)[C@@H]1C[C@@H]1N1OO1  54.5 ± 1.0  -13.8 ± 1.0